Lowest calculated barriers found (electronic energies, gas phase)

COC(=O)/C(=N\S)PCl

| product | barrier (kJ/mol) | reaction energy (kJ/mol) |
|---|---|---|
| COC1(O)SN=C1PCl | 168 ± 3 | +100 ± 3 |

* * *

C/C(=C\CN=S)OC=O

| product | barrier (kJ/mol) | reaction energy (kJ/mol) |
|---|---|---|
| C=C(OC=O)C1CN1S | 112 ± 9 | +20 ± 9 |
| C/C(=C\C=[NH+]/[S-])OC=O | 183 ± 9 | -78 ± 9 |
| C/C(=C\C=N\S)OC=O | 200 ± 9 | -91 ± 9 |